Computed activation energies (gas phase, no zero-point energy; closed-shell steps only)

Start: C=N[C@@H]1N[C@H](Cl)[C@H]1O

| product | barrier (kJ/mol) | kind |
|---|---|---|
| C=N[C@@H]1N=C[C@H]1O.Cl | 133 ± 2 | loss of hydrogen chloride |
| N=CC(O)/C=N\CCl | 145 ± 2 |  |
| C/N=C/NC(Cl)C=O | 222 ± 2 |  |
| C=NC1C=C(Cl)N1.O | 334 ± 2 | loss of water |

Start: CSC1(C)[C@@H](C)[C@@H]1C

| product | barrier (kJ/mol) | kind |
|---|---|---|
| CC/C(C)=C(/C)SC | 293 ± 2 |  |
| C=C[C@H](C)[C@H](C)SC | 298 ± 9 |  |
| C.C=CC(C)C(C)=S | 311 ± 3 | loss of methane |
| C=C(SC)C(C)CC | 313 ± 9 |  |
| C=CC(C)(CC)SC | 328 ± 9 |  |
| C=C1[C@@H](C)[C@@H]1C.CS | 339 ± 3 | loss of methanethiol |